Computed reactions, easiest found (gas phase, electronic energies; reactants and products apart; closed-shell steps only)

Reactions of CCC(Br)BN
- CCCB(N)Br: activation energy 47.6 ± 0.4 kcal/mol, reaction energy -28.7 ± 0.4 kcal/mol
- Br.C/C=C/BN: activation energy 50.4 ± 0.4 kcal/mol, reaction energy 20.8 ± 0.5 kcal/mol  (loss of hydrogen bromide)
- C=CC.NBBr: activation energy 52.8 ± 0.4 kcal/mol, reaction energy 3.9 ± 0.4 kcal/mol  (loss of propene)
- NB1CCC1Br.[H][H]: activation energy 74.5 ± 0.5 kcal/mol, reaction energy 35.6 ± 0.4 kcal/mol  (loss of hydrogen)


Reactions of C=C/C(CO)=C(/C#CP)CC
- C=C/C(=C\O)C(=C=CP)CC: activation energy 50.6 ± 0.8 kcal/mol, reaction energy 0.9 ± 0.8 kcal/mol  ([1,5] hydrogen shift)
- C=CC(=C)C(=C=C(O)P)CC: activation energy 69.9 ± 0.8 kcal/mol, reaction energy 4.2 ± 0.8 kcal/mol  ([1,5] shift of a group)


Reactions of CN.FC(F)CS
- CNC(F)CS.F: activation energy 66.6 ± 0.5 kcal/mol, reaction energy -8.5 ± 0.5 kcal/mol


Reactions of O=C(O)CS(=O)(=O)Cl
- C=S(=O)(O)Cl.O=C=O: activation energy 39.2 ± 0.6 kcal/mol, reaction energy 33.7 ± 0.6 kcal/mol  (loss of carbon dioxide)
- O=C1CS(=O)(O)(Cl)O1: activation energy 44.2 ± 0.6 kcal/mol, reaction energy 40.5 ± 0.6 kcal/mol
- Cl.O=C(O)C=S(=O)=O: activation energy 55.0 ± 0.6 kcal/mol, reaction energy 32.1 ± 0.6 kcal/mol  (loss of hydrogen chloride)
- O=S(=O)(Cl)C=C(O)O: activation energy 59.7 ± 0.6 kcal/mol, reaction energy 9.9 ± 0.6 kcal/mol  ([1,3] hydrogen shift)
- O=C(O)C=S(=O)(O)Cl: activation energy 61.5 ± 0.6 kcal/mol, reaction energy 37.0 ± 0.6 kcal/mol  ([1,3] hydrogen shift)
- CS(=O)(=O)Cl.O=C=O: activation energy 70.0 ± 0.6 kcal/mol, reaction energy -13.0 ± 0.6 kcal/mol  (loss of carbon dioxide)
- C=S(=O)(Cl)OC(=O)O: activation energy 71.2 ± 0.6 kcal/mol, reaction energy 49.3 ± 0.6 kcal/mol  ([1,3] shift of a group)


Reactions of C[SiH2]C(=O)C(C)C(=S)C#CCl
- C[C@@H]1C(=O)[Si@H](C)SC1=C=CCl: activation energy 35.4 ± 0.8 kcal/mol, reaction energy -44.3 ± 0.8 kcal/mol
- C[C@@H]1C(=O)[Si@H](C)[C@@H](Cl)C2=C1S2: activation energy 35.7 ± 0.8 kcal/mol, reaction energy -11.7 ± 0.8 kcal/mol
- C[C@@H]1C(=O)[Si@@H](C)SC1=C=CCl: activation energy 35.7 ± 0.8 kcal/mol, reaction energy -45.1 ± 0.8 kcal/mol
- C[SiH2][C@@]12OC(Cl)=C=C(S1)[C@@H]2C: activation energy 40.5 ± 0.8 kcal/mol, reaction energy 33.5 ± 0.8 kcal/mol
- C/C=C(\OC(Cl)=C=C=S)[SiH2]C: activation energy 42.0 ± 0.8 kcal/mol, reaction energy 0.1 ± 0.8 kcal/mol  ([3,3] sigmatropic shift)
- C[C@@H]1C(=O)[Si@H](C)C(Cl)=C=C1S: activation energy 43.4 ± 0.8 kcal/mol, reaction energy -19.9 ± 0.8 kcal/mol
- C[C@@H]1C(=O)[Si@@H](C)C(Cl)=C=C1S: activation energy 44.5 ± 0.8 kcal/mol, reaction energy -19.8 ± 0.8 kcal/mol
- C[SiH2]C1(O)SC(C#CCl)=C1C: activation energy 52.1 ± 0.8 kcal/mol, reaction energy 1.8 ± 0.8 kcal/mol
- C=CC(=O)[SiH2]C.S=C=C=CCl: activation energy 53.0 ± 0.8 kcal/mol, reaction energy 19.6 ± 0.8 kcal/mol
- CC1C(=O)[SiH2]CC(Cl)=C=C1S: activation energy 63.4 ± 0.8 kcal/mol, reaction energy -16.7 ± 0.8 kcal/mol


Reactions of CS.NO
- CS.[NH3+][O-]: activation energy 17.5 ± 0.3 kcal/mol, reaction energy 24.5 ± 0.3 kcal/mol